Loss of methane, calculated barrier and reaction energy (electronic energies, gas phase; products apart; closed-shell steps only)

barrier, reaction energy in kJ/mol
C[C@@H](O)CO[C@@H](C)O → C.CC(O)COC=O: 362 ± 1, +2 ± 1
CC(=O)C(C)CF → C.CC(=C=O)CF: 377 ± 2, +110 ± 2
C[BH-](C)[O+](C)CCC(C)=O → C.CB(C)OCCC(C)=O: 259 ± 3, -192 ± 3
C[C@@H](O)CO[C@@H](C)O → C.CC(O)OCC=O: 413 ± 1, +61 ± 1
CCOC(C)(N)C(C)=O → C.CCOC(=N)C(C)=O: 405 ± 3, +32 ± 3
CS/C(O)=C(\C)C(C)(C)S → C.CSC(=O)/C(C)=C(\C)S: 246 ± 3, -9 ± 3